Computed reactions and their energies (electronic energies, gas phase; reactants and products apart; closed-shell steps only; machine-learned potential)

reactant: CCC(C)(C=N)N([SiH3])S
product: CCC(C)(C=[NH2+])N([SiH3])[S-]
reaction energy: +14.8 ± 0.7 kcal/mol

reactant: CCC(C)(C=N)N([SiH3])S
product: CC[C@]1(C)[C@@H](N)SN1[SiH3]
reaction energy: -0.3 ± 0.6 kcal/mol

reactant: CCC(C)(C=N)N([SiH3])S
product: CCC1(C)CN[SiH2]N1S
reaction energy: -34.7 ± 0.6 kcal/mol


reactant: CC[C@H](C)O[C@](C)(O)S
product: CCC(C)OC(C)=O.S
reaction energy: -8.2 ± 0.6 kcal/mol

reactant: CC[C@H](C)O[C@](C)(O)S
product: CC(O)=S.CCC(C)O
reaction energy: +4.5 ± 0.6 kcal/mol

reactant: CC[C@H](C)O[C@](C)(O)S
product: CCC(C)OC(C)=S.O
reaction energy: +0.5 ± 0.6 kcal/mol

reactant: CC[C@H](C)O[C@](C)(O)S
product: CC(=O)S.CCC(C)O
reaction energy: +2.6 ± 0.6 kcal/mol

reactant: CC[C@H](C)O[C@](C)(O)S
product: C=CCC.CC(O)(O)S
reaction energy: +17.7 ± 0.6 kcal/mol


reactant: COC(=O)COP(=O)(OC)OC.N
product: COC(=O)COP(N)(O)(OC)OC
reaction energy: +13.9 ± 0.9 kcal/mol


reactant: CC1(OC#N)CO1
product: CC(=O)CN=C=O
reaction energy: -47.6 ± 0.5 kcal/mol

reactant: CC1(OC#N)CO1
product: C=C1CO1.N=C=O
reaction energy: +5.3 ± 0.5 kcal/mol

reactant: CC1(OC#N)CO1
product: CC1(N=C=O)CO1
reaction energy: -24.1 ± 0.5 kcal/mol

reactant: CC1(OC#N)CO1
product: C=C(C)ON=C=O
reaction energy: +14.7 ± 0.5 kcal/mol

reactant: CC1(OC#N)CO1
product: CC(=O)COC#N
reaction energy: -17.8 ± 0.5 kcal/mol

reactant: CC1(OC#N)CO1
product: CC(C=O)OC#N
reaction energy: -14.2 ± 0.5 kcal/mol

reactant: CC1(OC#N)CO1
product: C=C(CO)OC#N
reaction energy: -4.2 ± 0.5 kcal/mol


reactant: CC(CCS(C)(=O)=O)O[N+](=O)[O-]
product: CC(=O)CCS(C)(=O)=O.O=NO
reaction energy: -24.4 ± 0.8 kcal/mol


reactant: C=C=CN(CCC)C(C)S
product: C=C/C=[N+](/CCC)C(C)[S-]
reaction energy: +1.0 ± 0.7 kcal/mol

reactant: C=C=CN(CCC)C(C)S
product: C=C/C=[N+](\CCC)C(C)[S-]
reaction energy: -1.2 ± 0.7 kcal/mol

reactant: C=C=CN(CCC)C(C)S
product: C=C=C[NH+](CCC)C(C)[S-]
reaction energy: +22.2 ± 0.7 kcal/mol

reactant: C=C=CN(CCC)C(C)S
product: C=C/C=N\CCC.C=CS
reaction energy: +5.1 ± 0.7 kcal/mol

reactant: C=C=CN(CCC)C(C)S
product: C.C=C=CN(C=S)CCC
reaction energy: +0.3 ± 0.7 kcal/mol


reactant: CC[C@]1(C)OCO[C@H]1C=O
product: CCC(C)(/C=C\O)OC=O
reaction energy: -8.3 ± 0.4 kcal/mol

reactant: CC[C@]1(C)OCO[C@H]1C=O
product: C/C=C(\C)C(C=O)OCO
reaction energy: +11.2 ± 0.4 kcal/mol

reactant: CC[C@]1(C)OCO[C@H]1C=O
product: CC/C(C)=C(\C=O)OCO
reaction energy: +5.8 ± 0.4 kcal/mol

reactant: CC[C@]1(C)OCO[C@H]1C=O
product: CC[C@@H](C)[C@H](C=O)OC=O
reaction energy: -13.7 ± 0.4 kcal/mol

reactant: CC[C@]1(C)OCO[C@H]1C=O
product: CCC(C)OCOC=C=O
reaction energy: +29.6 ± 0.4 kcal/mol


reactant: C=CC(=C)COC(=C)C
product: C=CC(=C)CCC(C)=O
reaction energy: -19.7 ± 0.4 kcal/mol

reactant: C=CC(=C)COC(=C)C
product: C=C(C)OCC1=CCC1
reaction energy: +10.0 ± 0.4 kcal/mol

reactant: C=CC(=C)COC(=C)C
product: C=C[C@@]12CO[C@@](C)(C1)C2
reaction energy: -2.2 ± 0.4 kcal/mol

reactant: C=CC(=C)COC(=C)C
product: CC12CCC=C(CO1)C2
reaction energy: -0.2 ± 0.4 kcal/mol

reactant: C=CC(=C)COC(=C)C
product: C=CC1=COC(C)CC1
reaction energy: -23.1 ± 0.4 kcal/mol

reactant: C=CC(=C)COC(=C)C
product: C#CC.C=CC(=C)CO
reaction energy: +34.1 ± 0.4 kcal/mol